Substitution at oxygen: 4 computed examples (electronic energies, gas phase; relative to separate molecules; closed-shell steps only; from a machine-learned potential)

(barrier; kcal/mol)
CS.CS(=O)(=O)OCCl | CS(=O)OCCl.C[SH]=O | 82 ± 2
C#[N+][O-].CS(=O)(=O)OCS | C#N.CS(=O)(=O)OC[SH]=O | 52 ± 1
CS(=O)(=O)OCCN.O=[N+]([O-])O | CS(=O)(=O)[O+]([O-])CCN.O=NO | 88 ± 1
CS.CS(=O)(=O)OCB(O)O | CS(=O)OCB(O)O.C[SH]=O | 118 ± 2